Calculated reaction energies (electronic energies, gas phase; reactants and products apart; closed-shell steps only; machine-learned potential, ±3 kJ/mol)

product, reaction energy (kJ/mol)

CN(C#N)C(=O)N(C)CO
C/N=C(/O)N(C)C#N.C=O	177
CO/C(=N/CO)N(C)C#N	109
C/N=C/O.CN(C#N)C=O	87
C=NC#N.CN(C=O)CO	127
N[C@H]1N[C@H]1CS.O=NO
N[C@H]1N[C@H]1CSN=O.O	-61
O.O=NN[C@H]1N[C@H]1CS	-44
N[C@@]1(N=O)N[C@H]1CS.O	-71
CC(=S)C(C)=C=C(C)C
C=C(S)C(C)=C=C(C)C	28
C=C1C(=C(C)C)C1(C)S	92
C=C(C)/C=C(/C)C(C)=S	-18